Easiest reactions found, calculated (gas phase, no zero-point energy; relative to the pair in contact; products in contact)

C#CC=O.C[O-]

| product | barrier (kcal/mol) | reaction energy (kcal/mol) |
|---|---|---|
| C#C[C-]=O.CO | 1.9 ± 0.2 | -0.3 ± 0.2 |


C#C[Si](C)(C)C.[CH2-]C#N

| product | barrier (kcal/mol) | reaction energy (kcal/mol) |
|---|---|---|
| CC#N.[C-]#C[Si](C)(C)C | 7.2 ± 0.6 | -7.4 ± 0.6 |
| C[Si](C)(C)/[C-]=C\CC#N | 10.3 ± 0.6 | -10.1 ± 0.6 |
| C#C[N-]/C=C/[Si](C)(C)C | 41.3 ± 0.6 | -7.4 ± 0.6 |
| C#C[N-]C(=C)[Si](C)(C)C | 46.7 ± 0.7 | -1.1 ± 0.6 |


C#Cc1ccncc1.[F-]

| product | barrier (kcal/mol) | reaction energy (kcal/mol) |
|---|---|---|
| FC=C=C1C=C[N-]C=C1 | 8.5 ± 0.6 | -3.5 ± 0.6 |
| C#CC1=CC(F)[N-]C=C1 | 10.3 ± 0.6 | 9.2 ± 0.7 |
| [CH-]=C(F)c1ccncc1 | 10.5 ± 0.6 | 2.6 ± 0.6 |
| C#CC1=CC=NC1=C.[F-] | 92.3 ± 0.6 | 26.1 ± 0.6 |


C#CCF.C=[NH2+]

| product | barrier (kcal/mol) | reaction energy (kcal/mol) |
|---|---|---|
| [NH3+]CC=C=CF | 24.9 ± 0.4 | -14.4 ± 0.4 |
| FCC1=C[NH2+]C1 | 40.2 ± 0.4 | -17.6 ± 0.4 |
| C=C(C=[NH2+])CF | 40.4 ± 0.4 | -42.3 ± 0.4 |
| C#CC[NH2+]CF | 42.1 ± 0.4 | -7.7 ± 0.4 |
| C=[NH+]C(=C)CF | 46.9 ± 0.4 | -27.3 ± 0.4 |
| C=[NH+]/C=C/CF | 55.3 ± 0.4 | -28.4 ± 0.4 |